Calculated reactions, lowest barriers found (gas phase, no zero-point energy; products apart; closed-shell steps only; from a machine-learned potential)

From CC[C@@](S)(CO)[C@H](C)O
1. CC/C(CO)=C(\C)O.S; barrier 286 ± 3 kJ/mol   ΔE +74 ± 3 kJ/mol
2. C=CC(S)(CC)CO.O; barrier 308 ± 3 kJ/mol   ΔE +75 ± 3 kJ/mol
3. C/C=C(/CO)C(C)O.S; barrier 312 ± 3 kJ/mol   ΔE +99 ± 3 kJ/mol
4. C.CCC(S)(C=O)CO; barrier 382 ± 3 kJ/mol   ΔE +48 ± 3 kJ/mol
5. CC=O.CCC(S)CO; barrier 386 ± 3 kJ/mol   ΔE +69 ± 3 kJ/mol
6. C=O.CC[C@H](S)[C@H](C)O; barrier 411 ± 3 kJ/mol   ΔE +89 ± 3 kJ/mol
7. CCC(=S)CO.CCO; barrier 455 ± 3 kJ/mol   ΔE +96 ± 3 kJ/mol
8. CCC(=S)C(C)O.CO; barrier 464 ± 3 kJ/mol   ΔE +96 ± 3 kJ/mol

* * *

From C=C/C(CS)=[O+]\[BH2-]C
1. CBO/C(=C\C)CS; barrier 63 ± 2 kJ/mol   ΔE -181 ± 2 kJ/mol
2. C=CC1([OH+][BH2-]C)CS1; barrier 187 ± 2 kJ/mol   ΔE +49 ± 2 kJ/mol

* * *

From CC1C[NH+]1[BH2-]O
1. CC1CN1[BH2-][OH2+]; barrier 128 ± 2 kJ/mol   ΔE +98 ± 2 kJ/mol
2. BNCC(C)O; barrier 188 ± 2 kJ/mol   ΔE -46 ± 2 kJ/mol
3. CC1CN1BO.[H][H]; barrier 195 ± 2 kJ/mol   ΔE 0 ± 2 kJ/mol
4. CCCNBO; barrier 206 ± 2 kJ/mol   ΔE -225 ± 2 kJ/mol
5. CC(C)NBO; barrier 243 ± 2 kJ/mol   ΔE -233 ± 2 kJ/mol
6. CC/C=[NH+]/[BH2-]O; barrier 252 ± 9 kJ/mol   ΔE -60 ± 2 kJ/mol